Reactions found by calculation (electronic energies, gas phase; products apart; ±0.6 kcal/mol)

C[NH:1][C@@:2]1(C#N)[O:3][C@H:4]1[Cl:5] → C/[N:1]=[C:2](\C#N)[CH:4]=[O:3].[ClH:5] (loss of hydrogen chloride): broken N1–H6, C2–O3, C4–Cl5; formed Cl5–H6; Ea = 8.2 kcal/mol, ΔE -6.3 kcal/mol

O=[C:2]=C/C=N\C(CBr)=[CH2:1] → O=[C:2]1C=CN=C(CBr)[CH2:1]1 (ring closure (ring of 6)): formed C1–C2; Ea = 10.9 kcal/mol, ΔE -24.4 kcal/mol